Calculated reaction path (gas phase, electronic energies; machine-learned potential, ±0.7 kcal/mol)

C#CCCCC(C)=O → C=C=C.C=CC(C)=O

18
reactant, positions in Å
C -0.61 0.14 -0.73
C 0.51 1.17 -0.75
C -1.42 0.15 0.55
C -2.37 -1.00 0.75
O -1.33 1.05 1.36
C 1.62 0.88 0.26
C 2.24 -0.43 0.05
C 2.73 -1.51 -0.14
H -1.31 0.31 -1.55
H -0.21 -0.87 -0.87
H 0.10 2.15 -0.54
H 0.94 1.20 -1.75
H -3.01 -1.13 -0.13
H -2.97 -0.84 1.63
H -1.79 -1.92 0.86
H 2.38 1.65 0.20
H 1.21 0.93 1.27
H 3.18 -2.46 -0.30

18
transition state, 53.5 kcal/mol above the reactant
C -0.55 0.14 -0.65
C 0.22 1.32 -0.67
C -1.35 -0.16 0.54
C -2.30 -1.32 0.47
O -1.22 0.50 1.57
C 1.93 1.29 0.12
C 2.28 -0.05 0.21
C 1.77 -1.21 0.06
H -0.75 -0.40 -1.57
H 0.67 -1.02 -0.31
H -0.13 2.09 0.01
H 0.50 1.68 -1.66
H -2.92 -1.26 -0.42
H -2.92 -1.34 1.36
H -1.73 -2.25 0.41
H 2.49 1.90 -0.58
H 1.77 1.78 1.07
H 2.11 -2.22 0.22

18
product, 24.0 kcal/mol relative to the reactant
C -1.14 0.27 -0.88
C -0.34 1.33 -0.95
C -1.90 -0.05 0.37
C -2.72 -1.31 0.34
O -1.85 0.66 1.35
C 2.94 1.27 0.59
C 2.56 0.04 0.38
C 2.17 -1.19 0.16
H -1.26 -0.40 -1.72
H 1.21 -1.38 -0.29
H -0.24 1.98 -0.09
H 0.22 1.57 -1.84
H -3.43 -1.27 -0.49
H -3.25 -1.43 1.28
H -2.07 -2.17 0.16
H 3.50 1.82 -0.15
H 2.71 1.76 1.53
H 2.79 -2.03 0.43

Changing bonds at start, saddle and product (Å; atoms numbered as listed): C1-H10 1.09, 1.72, 2.93; C2-C6 1.53, 1.89, 3.63; C8-H10 3.10, 1.17, 1.08


CB1NCS[C@H]2OCC[C@@]12C → CB1NCS/C=C(\C)CCO1

25
reactant, positions in Å
C -1.64 -0.64 -1.74
B -0.30 -0.21 -1.02
N 0.69 0.40 -1.78
C 1.99 0.86 -1.33
S 2.65 -0.16 -0.00
C 1.23 0.05 1.10
O 1.04 1.42 1.40
C -0.36 1.73 1.38
C -1.06 0.38 1.37
C -0.10 -0.48 0.54
C -0.26 -1.97 0.84
H -1.70 -0.30 -2.77
H -2.53 -0.26 -1.22
H -1.74 -1.73 -1.75
H 0.52 0.57 -2.76
H 1.95 1.88 -0.97
H 2.72 0.80 -2.14
H 1.51 -0.49 2.01
H -0.58 2.30 0.48
H -0.58 2.34 2.25
H -1.13 -0.01 2.39
H -2.07 0.44 0.95
H -1.26 -2.31 0.57
H -0.12 -2.16 1.91
H 0.47 -2.56 0.29

25
transition state, 44.8 kcal/mol above the reactant
C -1.62 0.63 -1.36
B -0.20 0.44 -0.66
N 0.91 0.45 -1.68
C 2.21 0.70 -1.30
S 2.74 -0.20 0.36
C 1.18 -0.13 1.06
O 0.17 1.47 0.48
C -0.88 1.27 1.44
C -1.11 -0.27 1.50
C -0.05 -0.76 0.52
C -0.01 -2.23 0.17
H -1.71 -0.05 -2.21
H -1.70 1.65 -1.76
H -2.49 0.45 -0.72
H 0.82 -0.27 -2.38
H 2.37 1.71 -0.95
H 2.96 0.40 -2.02
H 1.22 0.14 2.11
H -1.77 1.80 1.09
H -0.56 1.69 2.39
H -0.96 -0.65 2.51
H -2.12 -0.55 1.18
H -0.94 -2.50 -0.34
H 0.08 -2.87 1.05
H 0.82 -2.45 -0.49

25
product, -11.5 kcal/mol relative to the reactant
C -1.43 0.71 -1.98
B -0.15 0.94 -1.07
N 1.12 0.63 -1.60
C 2.38 0.52 -0.90
S 2.62 -1.07 -0.01
C 1.46 -0.64 1.24
O -0.25 1.45 0.21
C -1.28 1.00 1.06
C -0.74 -0.07 2.04
C 0.17 -0.99 1.29
C -0.46 -2.09 0.48
H -1.16 0.55 -3.03
H -2.10 1.57 -1.94
H -2.01 -0.16 -1.67
H 1.14 0.23 -2.52
H 2.46 1.31 -0.15
H 3.21 0.61 -1.59
H 1.79 0.17 1.88
H -2.11 0.59 0.48
H -1.66 1.85 1.63
H -0.19 0.43 2.83
H -1.59 -0.59 2.49
H -1.29 -1.70 -0.12
H -0.87 -2.85 1.14
H 0.27 -2.55 -0.19

Changing bonds at start, saddle and product (Å; atoms numbered as listed): B2-C10 1.60, 1.69, 3.06; C6-O7 1.42, 1.98, 2.89; B2-O7 3.22, 1.58, 1.38


COC(C#N)NCCCO → CO.N#C/C=N/CCCO (loss of methanol)

22
reactant, positions in Å
C 0.02 -0.90 2.41
O -0.33 0.48 2.32
C 0.45 1.20 1.38
C 1.87 1.23 1.81
N 2.96 1.22 2.17
N 0.40 0.75 0.02
C -0.96 0.63 -0.50
C -0.95 0.40 -2.00
C -0.03 -0.73 -2.42
O -0.30 -1.85 -1.59
H -0.60 -1.31 3.20
H -0.18 -1.42 1.48
H 1.07 -1.02 2.68
H 0.05 2.21 1.43
H 0.89 -0.13 -0.08
H -1.48 1.56 -0.27
H -1.51 -0.18 -0.01
H -1.97 0.18 -2.33
H -0.62 1.31 -2.51
H 1.01 -0.42 -2.31
H -0.20 -0.97 -3.47
H 0.20 -2.60 -1.91

22
transition state, 56.9 kcal/mol above the reactant
C 1.31 -1.32 2.99
O 0.47 -0.67 2.09
C 0.39 1.33 0.94
C 1.70 1.23 1.49
N 2.79 1.34 1.86
N -0.08 0.44 0.12
C -1.39 0.55 -0.50
C -1.27 0.75 -2.01
C -0.47 -0.35 -2.68
O -1.07 -1.58 -2.33
H 0.81 -1.51 3.94
H 1.66 -2.27 2.59
H 2.20 -0.71 3.18
H -0.18 2.23 1.13
H 0.29 -0.50 0.45
H -1.92 1.39 -0.05
H -1.93 -0.37 -0.29
H -2.28 0.77 -2.43
H -0.80 1.71 -2.22
H 0.57 -0.31 -2.33
H -0.47 -0.19 -3.76
H -0.55 -2.30 -2.70

22
product, 5.0 kcal/mol relative to the reactant
C 1.74 -1.99 1.05
O 0.33 -1.84 1.00
C 0.08 1.97 1.23
C 1.20 1.84 2.12
N 2.13 1.77 2.82
N -0.35 0.94 0.62
C -1.47 1.11 -0.30
C -1.05 0.76 -1.72
C -0.49 -0.65 -1.86
O -1.34 -1.61 -1.27
H 1.98 -2.85 1.67
H 2.16 -2.15 0.05
H 2.21 -1.10 1.49
H -0.35 2.97 1.12
H 0.13 -0.89 0.98
H -1.86 2.14 -0.26
H -2.25 0.42 0.02
H -1.94 0.87 -2.35
H -0.31 1.48 -2.08
H 0.51 -0.70 -1.41
H -0.38 -0.87 -2.92
H -0.88 -1.98 -0.51

Bond lengths, start to saddle to product (Å; atoms in order): O2-C3 1.41, 2.30, 3.83; N6-H15 1.01, 1.06, 1.93; O2-H15 2.75, 1.65, 0.97